Lowest calculated barriers found (gas phase, electronic energies; products apart; closed-shell steps only)

reaction, barrier, reaction energy (kcal/mol)
C[Si](C)(C)[C@H]1[C@H]2[C@H](CN)[C@H]21>>C[Si](C)(C)C1=CCC1CN,59.9 ± 0.7,-21.7 ± 0.7
C[Si](C)(C)[C@H]1[C@H]2[C@H](CN)[C@H]21>>C=N.C[Si](C)(C)[C@H]1[C@H]2C[C@H]21,107.0 ± 0.8,23.2 ± 0.7
O=C(O)[C@H]1[C@@H]2[C@@H](Oc3ccccc3)[C@H]12>>O=C(O)/C=C/C=C\Oc1ccccc1,43.9 ± 0.6,-30.4 ± 0.6
O=C(O)[C@H]1[C@@H]2[C@@H](Oc3ccccc3)[C@H]12>>O=C(O)/C=C/C=C/Oc1ccccc1,54.4 ± 0.6,-30.7 ± 0.6
O=C(O)[C@H]1[C@@H]2[C@@H](Oc3ccccc3)[C@H]12>>O=C(O)C1=CC(Oc2ccccc2)C1,73.5 ± 2.1,-17.3 ± 0.6
O=C(O)[C@H]1[C@@H]2[C@@H](Oc3ccccc3)[C@H]12>>O=C=O.c1ccc(O[C@@H]2[C@H]3C[C@H]32)cc1,76.2 ± 0.6,-3.6 ± 0.6
O=C(O)[C@H]1[C@@H]2[C@@H](Oc3ccccc3)[C@H]12>>O.O=C=C1[C@H]2[C@H](Oc3ccccc3)[C@@H]12,88.4 ± 0.6,51.5 ± 0.6
CC[C@](C)(F)O[C@H]1CO1>>CCC(C)(F)OCC=O,56.1 ± 0.7,-15.0 ± 0.6
CC[C@](C)(F)O[C@H]1CO1>>C=C(CC)OC1CO1.F,60.8 ± 0.6,21.4 ± 0.6
CC[C@](C)(F)O[C@H]1CO1>>CCC(C)(F)OC(C)=O,62.0 ± 2.1,-39.6 ± 0.6
CC[C@](C)(F)O[C@H]1CO1>>C/C=C(/C)F.OC1CO1,71.3 ± 0.6,24.0 ± 0.6
CC[C@](C)(F)O[C@H]1CO1>>C=C(F)CC.OC1CO1,73.3 ± 0.6,26.0 ± 0.6
C[C@H](N)[C@H](O)C=S>>CC=N.O/C=C\S,23.5 ± 0.5,17.5 ± 0.5
C[C@H](N)[C@H](O)C=S>>C=CN.O/C=C\S,31.5 ± 0.5,20.5 ± 0.5
C[C@H](N)[C@H](O)C=S>>CC=N.O/C=C/S,33.6 ± 0.5,21.3 ± 0.5
C[C@H](N)[C@H](O)C=S>>C[C@H](N)[C@@H]1O[C@H]1S,49.8 ± 0.5,13.7 ± 0.5
C[C@H](N)[C@H](O)C=S>>CC(N)/C(O)=C\S,62.9 ± 0.5,-4.2 ± 0.5
C[C@H](N)[C@H](O)C=S>>N[C@H]1C[C@@H](S)[C@H]1O,69.5 ± 0.5,4.0 ± 0.5
C=CP(CBr)CC#CP>>C=C=C(P)C/C=P/CBr,28.8 ± 0.6,7.8 ± 0.6
C=CP(CBr)CC#CP>>C=CP(CBr)CC1=CP1,53.5 ± 2.1,3.7 ± 0.6
C=CP(CBr)CC#CP>>C=C=CP.C=C=PCBr,59.2 ± 0.6,40.5 ± 0.6
C=CP(CBr)CC#CP>>CC1C(P)=C=CP1CBr,74.4 ± 2.1,24.3 ± 2.1
CC(=O)/C(O)=C(\Cl)C(C)(C)Cl>>CC1=C(O)C(Cl)(C(C)(C)Cl)O1,56.7 ± 0.8,22.8 ± 0.8
CC(=O)/C(O)=C(\Cl)C(C)(C)Cl>>CC(=O)C(=O)C(Cl)C(C)(C)Cl,68.3 ± 0.8,-8.1 ± 0.8
CC(=O)/C(O)=C(\Cl)C(C)(C)Cl>>C.CC(=O)C(=O)/C(Cl)=C(\C)Cl,73.4 ± 0.8,16.3 ± 0.8
CC(=O)/C(O)=C(\Cl)C(C)(C)Cl>>C.CC(=O)C(=O)/C(Cl)=C(/C)Cl,73.5 ± 0.8,16.8 ± 0.8
CC(=O)/C(O)=C(\Cl)C(C)(C)Cl>>CC(=O)/C(Cl)=C(\O)C(C)(C)Cl,95.3 ± 0.8,-8.3 ± 0.8
CC(=O)/C(O)=C(\Cl)C(C)(C)Cl>>C/C(O)=C(/O)[C@]1(Cl)C[C@]1(C)Cl,98.8 ± 0.9,18.4 ± 0.8
CC(=O)/C(O)=C(\Cl)C(C)(C)Cl>>CC(C)(Cl)C(Cl)=C=O.CC=O,107.8 ± 0.8,27.1 ± 0.8
COC/N=C(\C)C(C)=C=N>>COCN/C(C)=C(/C)C#N,27.9 ± 0.7,-26.1 ± 0.7
COC/N=C(\C)C(C)=C=N>>C=NC(C)C(C)=C=N.C=O,54.2 ± 0.7,20.9 ± 0.7
COC/N=C(\C)C(C)=C=N>>C=NC(=C)C(C)=C=N.CO,55.2 ± 0.7,22.3 ± 0.7
COC/N=C(\C)C(C)=C=N>>COC/N=C(\C)C1(C)C=N1,64.9 ± 0.7,21.0 ± 0.7
CCC1=NNN1CC>>CC/N=C(\CC)N=N,25.9 ± 0.6,-15.3 ± 0.6
CCC1=NNN1CC>>CCC1=[N+](CC)[N-]N1,46.0 ± 0.6,17.7 ± 0.7
CCC1=NNN1CC>>C=C.CCC1=NNN1,58.9 ± 0.6,25.1 ± 0.6
C=N/N=C1\CCC1NC>>C/N=N\C1=CCC1NC,47.9 ± 0.7,18.3 ± 0.6
C=N/N=C1\CCC1NC>>C=NNC1=C(NC)CC1,88.0 ± 0.6,4.9 ± 0.6
C=N/N=C1\CCC1NC>>C=N/N=C\CC/C=N/C,90.9 ± 0.6,-9.1 ± 0.6
C=C=C=C(C)B(C)N=N>>C=C=C=C(C)BC.N#N,24.8 ± 0.7,-28.9 ± 0.6
CC#C[C@H]1[C@@H]2C[C@H]12>>C=C/C=C/C#CC,50.4 ± 2.0,-30.2 ± 0.3
CC#C[C@H]1[C@@H]2C[C@H]12>>CC#CC1C=CC1,66.7 ± 0.3,-15.1 ± 0.3
CC(O)(CP)C(=O)Cl>>CC(=O)CP.Cl.[C-]#[O+],32.7 ± 0.6,14.1 ± 0.6
CC(O)(CP)C(=O)Cl>>CC(O)(C=O)CPCl,50.3 ± 0.6,-8.5 ± 0.6
CC(O)(CP)C(=O)Cl>>C/C(O)=C(/O)Cl.C=P,52.2 ± 0.6,42.1 ± 0.6
CC(O)(CP)C(=O)Cl>>CC1(O)CPC1=O.Cl,54.5 ± 0.6,18.3 ± 0.6
CC(O)(CP)C(=O)Cl>>CC(=O)C(=O)CP.Cl,66.3 ± 0.6,11.4 ± 0.6
CC(O)(CP)C(=O)Cl>>C/C(=C\P)C(=O)Cl.O,68.5 ± 0.6,11.8 ± 0.6
CC(O)(CP)C(=O)Cl>>C[C@]1(O)CPO[C@@H]1Cl,69.2 ± 0.6,-9.7 ± 0.6
CC(O)(CP)C(=O)Cl>>C=C(CP)C(=O)Cl.O,72.3 ± 0.6,14.7 ± 0.6
CC(O)(CP)C(=O)Cl>>CC(=O)C(=O)Cl.CP,86.5 ± 0.6,16.5 ± 0.6
CC(O)(CP)C(=O)Cl>>C.O=C(Cl)C(=O)CP,93.9 ± 0.6,16.1 ± 0.6